Computed reactions and their energies (gas phase, no zero-point energy; from a machine-learned potential, ±1.8 kJ/mol)

{
 "reactant": "Sc1cc[nH]n1",
 "reactions_kj_mol": [
  {
   "product": "S=c1cc[nH][nH]1",
   "reaction_energy": 44,
   "type": "[1,3] hydrogen shift"
  },
  {
   "product": "Sc1ccn[nH]1",
   "reaction_energy": -1,
   "type": "[1,5] hydrogen shift"
  },
  {
   "product": "SC1=CCN=N1",
   "reaction_energy": 107,
   "type": "[1,5] hydrogen shift"
  },
  {
   "product": "[S-]C1=N[NH+]=CC1",
   "reaction_energy": 123
  }
 ]
}